Lowest calculated barriers found (electronic energies, gas phase; relative to the pair in contact; products in contact; ±0.6 kcal/mol)

Start: C=CC(C)=O.C=[N+]([O-])[O-]

| product | barrier (kcal/mol) | reaction energy (kcal/mol) |
|---|---|---|
| C=[N+]([O-])OC/C=C(/C)[O-] | 16 | +9 |
| C=CC(=C)[O-].C[N+](=O)[O-] | 21 | +5 |
| C[N+](=O)[O-].[CH-]=CC(C)=O | 32 | +31 |
| C=CC(C)([O-])OCN=O | 37 | 0 |
| C=C[C-]=O.C=[N+]([O-])OC | 107 | +74 |

* * *

Start: C=[N+]([O-])[O-].CCBr

| product | barrier (kcal/mol) | reaction energy (kcal/mol) |
|---|---|---|
| C=[N+]([O-])OCC.[Br-] | 12 | -17 |
| CCC[N+](=O)[O-].[Br-] | 12 | -44 |
| C=C.C=[N+]([O-])O.[Br-] | 22 | -13 |
| C=C.C[N+](=O)[O-].[Br-] | 26 | -19 |